Computed activation energies (electronic energies, gas phase; relative to separate molecules; closed-shell steps only)

reaction, barrier (eV)
C=CC1=NOC(C)C1>>C=CC1=CC(C)[OH+][N-]1,3.22 ± 0.03
C=CC1=NOC(C)C1>>C=C/C(=C/CC)N=O,3.44 ± 0.02
C=CC1=NOC(C)C1>>C=C=C1CC(C)ON1,3.61 ± 0.02
C=CC1=NOC(C)C1>>C=CC/C(C=C)=[NH+]\[O-],3.64 ± 0.09
C=CC1=NOC(C)C1>>C=CCC(C=C)N=O,3.66 ± 0.02
C=CC1=NOC(C)C1>>C=CC(/C=C\C)N=O,3.93 ± 0.02
C=C(N)C1(COC)CN1N>>COC/C(CN=N)=C(\C)N,1.74 ± 0.03
C=C(N)C1(COC)CN1N>>COC[C@]12CN1N[C@@]2(C)N,2.31 ± 0.03
CC1=NC(N)(O)CC=C1O>>CC1=NC(=O)CC=C1O.N,1.76 ± 0.03
CC1=NC(N)(O)CC=C1O>>CC1=NC(=N)CC=C1O.O,2.11 ± 0.03
CC1=NC(N)(O)CC=C1O>>CC(=N)/C(O)=C\CC(=N)O,2.26 ± 0.03
CC1=NC(N)(O)CC=C1O>>CC1=C(O)C(N)CC(O)=N1,2.28 ± 0.03
CC1=NC(N)(O)CC=C1O>>CC1=NC(N)(O)CCC1=O,2.77 ± 0.03
C=C(N)C(N)CCC>>C/C(N)=C/N.C=CC,2.62 ± 0.02
C=C(N)C(N)CCC>>CCCC(N)C(C)=N,2.87 ± 0.02
C=C(N)C(N)CCC>>C=C(N)C=N.CCC,4.40 ± 0.02
CCCCC(Cl)(Br)/C=C(\C)S>>Br.CCCC/C(Cl)=C/C(C)=S,1.31 ± 0.03
CCCCC(Cl)(Br)/C=C(\C)S>>Br.C=C(S)/C=C(/Cl)CCCC,1.39 ± 0.03
CCCCC(Cl)(Br)/C=C(\C)S>>Br.CCCC/C(Cl)=C\C(C)=S,1.42 ± 0.03
CCCCC(Cl)(Br)/C=C(\C)S>>CCCC/C(Br)=C\C(C)=S.Cl,1.73 ± 0.03
CCCCC(Cl)(Br)/C=C(\C)S>>CCC/C=C(Br)\C=C(/C)S.Cl,1.78 ± 0.04
CCCCC(Cl)(Br)/C=C(\C)S>>CCCCC(Cl)(Br)CC(C)=S,2.30 ± 0.03
CCCCC(Cl)(Br)/C=C(\C)S>>C=CCC.CC(S)/C=C(\Cl)Br,2.90 ± 0.03
CCCCC(Cl)(Br)/C=C(\C)S>>C=C=CC(Cl)(Br)CCCC.S,3.61 ± 0.03
CP(C)NS.CSSC(O)(N=O)/N=[NH+]\[O-]>>C/P=[NH+]/S.CSSC(O)(/N=[NH+]\[O-])N(C)[O-],3.17 ± 0.10
N#COC1(Cl)CB(O)ON1>>N=C=O.OB1CC(Cl)=NO1,0.41 ± 0.03
N#COC1(Cl)CB(O)ON1>>O=C=N[B-]1(O)CC(Cl)=[NH+]O1,0.70 ± 0.03
N#COC1(Cl)CB(O)ON1>>N=C=O.OB1C=C(Cl)NO1,0.84 ± 0.03
N#COC1(Cl)CB(O)ON1>>Cl.N#COC1=NOB(O)C1,1.50 ± 0.03
CCOCOC1(O)OO1>>CCOCOC(=O)OO,1.45 ± 0.02
CCOCOC1(O)OO1>>CCOC=O.O=C(O)O,1.65 ± 0.09
CCOCOC1(O)OO1>>CCOCO.O=C1OO1,2.11 ± 0.02